[3+2] cycloaddition, calculated barrier and reaction energy (gas phase, electronic energies; relative to the pair in contact; from a machine-learned potential, ±3 kJ/mol)

(barrier, reaction energy; kJ/mol)
FC(F)(F)/C=C/CCl.O=[N+]=O → FC(F)(F)[C@@H]1ON=[O+][C@H]1CCl: 64, -118
[N-]=[N+]=[N-].[SiH3]/C=C\CCl → [SiH3][C@@H]1[N-]N=N[C@@H]1CCl: 88, 1
COC/C=C/CCl.[N-]=[N+]=[N-] → COC[C@@H]1[N-]N=N[C@H]1CCl: 89, -23
C#CC/C=C/CCl.[N-]=[N+]=[N-] → C#CC[C@@H]1N=N[N-][C@H]1CCl: 89, -26
ClC/C=C/c1ccccc1.[N-]=[N+]=[N-] → ClC[C@@H]1[N-]N=N[C@H]1c1ccccc1: 90, -11
C#CC/C=C/CCl.[N-]=[N+]=[N-] → C#CC[C@@H]1[N-]N=N[C@H]1CCl: 91, -26
C=CCCl.[N-]=[N+]=[N-] → ClCC1C[N-]N=N1: 96, -9
C=CCCl.[N-]=[N+]=[N-] → ClCC1CN=N[N-]1: 96, -9
C#CC/C=C/CCl.[N-]=[N+]=[N-] → ClC/C=C/Cc1cn[n-]n1: 118, -221
ClC/C=C/c1ccccc1.[N-]=[N+]=[N-] → ClC/C=C/C1=CC=C[C@@H]2N=N[N-][C@H]12: 168, 131